Computed reactions and their energies (gas phase, no zero-point energy; products apart; from a machine-learned potential, ±0.5 kcal/mol)

Reactant: CC/C=C(/C=O)CS
Product: CC/C=C1\CSC1O
Reaction energy: 10 kcal/mol

Reactant: CC/C=C(/C=O)CS
Product: CCC1SC/C1=C\O
Reaction energy: 11 kcal/mol

Reactant: CC/C=C(/C=O)CS
Product: CCC1SC/C1=C/O
Reaction energy: 11 kcal/mol

Reactant: CC/C=C(/C=O)CS
Product: CCCC1(C=O)CS1
Reaction energy: -2 kcal/mol

Reactant: CC/C=C(/C=O)CS
Product: O/C=C(/CS)C1CC1
Reaction energy: 18 kcal/mol

Reactant: CC/C=C(/C=O)CS
Product: C=S.CCC=C=CO
Reaction energy: 55 kcal/mol

Reactant: CC/C=C(/C=O)CS
Product: C/C=C/C(=C/O)CS
Reaction energy: 8 kcal/mol


Reactant: C#CC(O)(Cl)CCl
Product: C#CC(=O)CCl.Cl
Reaction energy: 8 kcal/mol

Reactant: C#CC(O)(Cl)CCl
Product: C#C/C(O)=C/Cl.Cl
Reaction energy: 12 kcal/mol

Reactant: C#CC(O)(Cl)CCl
Product: OC(=C=CCl)CCl
Reaction energy: -2 kcal/mol

Reactant: C#CC(O)(Cl)CCl
Product: C#CCC(=O)Cl.Cl
Reaction energy: -3 kcal/mol

Reactant: C#CC(O)(Cl)CCl
Product: OC=C=C(Cl)CCl
Reaction energy: -1 kcal/mol

Reactant: C#CC(O)(Cl)CCl
Product: C=C1OC1(Cl)CCl
Reaction energy: 4 kcal/mol

Reactant: C#CC(O)(Cl)CCl
Product: C#C.O=C(Cl)CCl
Reaction energy: 8 kcal/mol